Isomers by computed energy, kcal/mol (gas phase, electronic energies; best shapes found; ±0.7 kcal/mol)

C=C(NS)C(=C)/C(N)=N/C < C/C(NS)=C1/CN(C)C1=N < C=C(NS)C1=C(N)N(C)C1 < C=C(NS)C1=C([NH-])[NH+](C)C1
0.0, 4.1, 16.6, 39.3